Calculated reaction energies (gas phase, electronic energies; reactants and products apart; closed-shell steps only; ±0.7 kcal/mol)

reactant: O=C(CCO)NO
product: C=C(O)NO.C=O
reaction energy: 44 kcal/mol

reactant: O=C(CCO)NO
product: OC/C=C(/O)NO
reaction energy: 25 kcal/mol

reactant: O=C(CCO)NO
product: OC/C=C(\O)NO
reaction energy: 23 kcal/mol

reactant: O=C(CCO)NO
product: CCO.O=C=NO
reaction energy: 32 kcal/mol

reactant: O=C(CCO)NO
product: C=O.CC(=O)NO
reaction energy: 20 kcal/mol

reactant: C=C1CSC(=C=N)OC1=C
product: C=C1CC(=N)C(=S)OC1=C
reaction energy: -29 kcal/mol

reactant: C=C1CSC(=C=N)OC1=C
product: C=C1CSC#CNCC1=O
reaction energy: 7 kcal/mol

reactant: C=C1CSC(=C=N)OC1=C
product: C=C1CSC2([C]N2)OC1=C
reaction energy: 38 kcal/mol

reactant: C=C1CSC(=C=N)OC1=C
product: C=C1CSC2(C=N2)OC1=C
reaction energy: 7 kcal/mol

reactant: C=C1CSC(=C=N)OC1=C
product: C=C(O)C(=C)CS[C]C#N
reaction energy: 13 kcal/mol

reactant: CS[Si](C)(O)CCON
product: C=C.CS[Si](C)(O)ON
reaction energy: -3 kcal/mol

reactant: CN1[SiH-][NH+]=CC1O
product: C[NH+]1[SiH-][NH+]=CC1[O-]
reaction energy: 15 kcal/mol

reactant: C=CN(C)C(C)(C)N
product: C/C=N/C.CC(C)=N
reaction energy: 8 kcal/mol

reactant: C=CN(C)C(C)(C)N
product: C/C=N\C.CC(C)=N
reaction energy: 12 kcal/mol

reactant: C=CN(C)C(C)(C)N
product: C=CNC.CC(C)=N
reaction energy: 12 kcal/mol

reactant: C=CN(C)C(C)(C)N
product: C=CN(C)C(=C)C.N
reaction energy: 13 kcal/mol

reactant: C=CN(C)C(C)(C)N
product: CC1NC(C)(C)N1C
reaction energy: 4 kcal/mol

reactant: CN(N)C1(C)CC=CCS1
product: C=C(C/C=C\CS)N(C)N
reaction energy: 17 kcal/mol

reactant: CN(N)C1(C)CC=CCS1
product: C=CC=C.CC(=S)N(C)N
reaction energy: 19 kcal/mol

reactant: CN(N)C1(C)CC=CCS1
product: CN1N[C@H]2CCS[C@]1(C)C2
reaction energy: -16 kcal/mol

reactant: CN(N)C1(C)CC=CCS1
product: CN1N[C@H]2CC[C@]1(C)SC2
reaction energy: -14 kcal/mol

reactant: C=CN(N)CCl.FOC=C1CC1
product: F.NN([C]CC1(C=O)CC1)CCl
reaction energy: -80 kcal/mol

reactant: C=CN(N)CCl.FOC=C1CC1
product: NN(CCl)[C@H]1CC2(CC2)[C@H](F)O1
reaction energy: -130 kcal/mol

reactant: C=C(C)C[C@H](C)[C@@H](C)C=S
product: C=C1CSC[C@H](C)[C@@H](C)C1
reaction energy: -14 kcal/mol

reactant: C=C(C)C[C@H](C)[C@@H](C)C=S
product: C=CC(C)CC(=C)C.C=S
reaction energy: 30 kcal/mol

reactant: C=C(C)C[C@H](C)[C@@H](C)C=S
product: C.C#CC[C@H](C)[C@@H](C)C=S
reaction energy: 34 kcal/mol

reactant: CCc1ncco1
product: C/C=C1/NC=CO1
reaction energy: 26 kcal/mol

reactant: CCc1ncco1
product: C1=NC2(CC2)OC1
reaction energy: 34 kcal/mol

reactant: CCc1ncco1
product: C=C=NC(=O)CC
reaction energy: 23 kcal/mol

reactant: CCc1ncco1
product: C/C=C1\N=CCO1
reaction energy: 19 kcal/mol

reactant: CCc1ncco1
product: C/C=C1/N=CCO1
reaction energy: 19 kcal/mol

reactant: C[C@H](O)[C@](C)(F)[C@H](O)CO
product: C=C([C@H](C)O)[C@H](O)CO.F
reaction energy: 22 kcal/mol

reactant: C[C@H](O)[C@](C)(F)[C@H](O)CO
product: C/C(O)=C(\C)C(O)CO.F
reaction energy: 16 kcal/mol

reactant: C[C@H](O)[C@](C)(F)[C@H](O)CO
product: C/C(=C(/O)CO)C(C)O.F
reaction energy: 17 kcal/mol

reactant: C[C@H](O)[C@](C)(F)[C@H](O)CO
product: C[C@H](O)[C@](C)(F)/C=C/O.O
reaction energy: 17 kcal/mol

reactant: C[C@H](O)[C@](C)(F)[C@H](O)CO
product: CO.C[C@H](O)[C@](C)(F)C=O
reaction energy: 23 kcal/mol

reactant: C[C@H](O)[C@](C)(F)[C@H](O)CO
product: CC=O.C[C@@H](F)[C@H](O)CO
reaction energy: 21 kcal/mol

reactant: C[C@H](O)[C@](C)(F)[C@H](O)CO
product: C=O.C[C@H](O)[C@](C)(F)CO
reaction energy: 25 kcal/mol

reactant: COC/C(=C/Cl)CC(N)=O
product: C=C(CCl)CC(N)=O.C=O
reaction energy: 11 kcal/mol

reactant: COC/C(=C/Cl)CC(N)=O
product: COC/C(C)=C/Cl.N=C=O
reaction energy: 16 kcal/mol

reactant: C[SiH2]C1=NCC(C)C1=O
product: C[SiH2]C1=C([O-])C(C)C=[NH+]1
reaction energy: 15 kcal/mol

reactant: C[SiH2]C1=NCC(C)C1=O
product: C=C(C)C(=O)C(=N)[SiH2]C
reaction energy: 17 kcal/mol

reactant: C[SiH2]C1=NCC(C)C1=O
product: C[SiH2]/C=N/CC(C)=C=O
reaction energy: 30 kcal/mol

reactant: C[SiH2]C1=NCC(C)C1=O
product: C[SiH2]C1=NCC(C)=C1O
reaction energy: 6 kcal/mol

reactant: C[SiH2]C1=NCC(C)C1=O
product: CC/C=N\C(=C=O)[SiH2]C
reaction energy: 22 kcal/mol

reactant: C[SiH2]C1=NCC(C)C1=O
product: C[SiH2]C1=C(O)C(C)C=N1
reaction energy: 8 kcal/mol